Lowest calculated barriers found (gas phase, electronic energies; products apart; machine-learned potential, ±3 kJ/mol)

# COC[C@@]1(F)N=C(C)N[C@@H]1C

| product | barrier (kJ/mol) | reaction energy (kJ/mol) | kind |
|---|---|---|---|
| COCC1=N[C@](C)(F)N[C@@H]1C | 179 | 20 | [1,3] shift of a group |
| COCC1=NC(C)=NC1C.F | 227 | 48 | loss of hydrogen fluoride |
| C=C1N[C@H](C)[C@@](F)(COC)N1 | 294 | 47 | [1,3] hydrogen shift |
| C=C1[N-][C@](F)(COC)[C@@H](C)[NH2+]1 | 326 | 194 | [1,3] hydrogen shift |
| C=CC(F)(COC)/N=C(/C)N | 344 | 76 |  |
| CC1=NC(C)C(F)=N1.COC | 357 | 96 |  |
| CC/N=C(C)\N=C(\F)COC | 436 | 95 |  |

---

# CNCC(=O)CO

| product | barrier (kJ/mol) | reaction energy (kJ/mol) | kind |
|---|---|---|---|
| CNCC(O)C=O | 199 | 12 |  |
| CN1CC1(O)CO | 236 | 81 |  |
| C=C(O)CO.C=N | 257 | 112 |  |
| CNC/C(O)=C\O | 307 | 42 | [1,3] hydrogen shift |
| C=O.CNC.[C-]#[O+] | 319 | 112 |  |
| C=O.CNCC=O | 428 | 110 | loss of formaldehyde |